Lowest calculated barriers found (gas phase, no zero-point energy; reactants and products apart; closed-shell steps only; machine-learned potential)

Cl/C(Br)=C1\CO1.NC#CC(=O)O

| product | barrier (kcal/mol) | reaction energy (kcal/mol) |
|---|---|---|
| N=C=C(C(=O)O)[C@]1([C@H](Cl)Br)CO1 | 29.6 ± 0.8 | -53.2 ± 0.8 |


CON[C@]1(CN)CCC[C@@H]1O

| product | barrier (kcal/mol) | reaction energy (kcal/mol) |
|---|---|---|
| CO[C@]1(NCN)CCC[C@@H]1O | 64.3 ± 0.8 | -31.6 ± 0.8 |


C=NCCS

| product | barrier (kcal/mol) | reaction energy (kcal/mol) |
|---|---|---|
| C1CSCN1 | 38.8 ± 0.3 | -14.2 ± 0.3 |
| C=NC.C=S | 46.0 ± 0.4 | +28.6 ± 0.3 |
| CN1CCS1 | 55.7 ± 2.0 | +15.8 ± 0.4 |
| C=CN=C.S | 74.4 ± 0.4 | +18.8 ± 0.3 |
| C1=NCCS1.[H][H] | 78.4 ± 0.4 | +9.2 ± 0.3 |


CC(=C=S)C(CN)ON

| product | barrier (kcal/mol) | reaction energy (kcal/mol) |
|---|---|---|
| CC#CS.N/C=C\ON | 54.5 ± 0.6 | +34.3 ± 0.6 |
| C/C(C=S)=C\ON.C=N | 60.2 ± 0.6 | +17.4 ± 0.7 |